Lowest calculated barriers found (electronic energies, gas phase; relative to separate molecules)

**CS.OCCC1=CC1**

| product | barrier (kcal/mol) | reaction energy (kcal/mol) |
|---|---|---|
| CSC1(CCO)CC1 | 38.0 ± 0.6 | -47.3 ± 0.6 |
| CS[C@H]1C[C@@H]1CCO | 40.8 ± 2.1 | -46.7 ± 0.6 |

* * *

**CS.NCC1=CC1**

| product | barrier (kcal/mol) | reaction energy (kcal/mol) |
|---|---|---|
| CSC1(CN)CC1 | 35.0 ± 0.6 | -50.1 ± 0.5 |
| CS[C@H]1C[C@@H]1CN | 39.4 ± 0.5 | -48.1 ± 0.5 |

* * *

**CS.FC(F)C1=CC1**

| product | barrier (kcal/mol) | reaction energy (kcal/mol) |
|---|---|---|
| CS[C@H]1C[C@@H]1C(F)F | 29.7 ± 0.6 | -53.3 ± 0.6 |
| C[SH+]C1C[C-]1C(F)F | 32.8 ± 0.6 | 30.8 ± 0.6 |
| CSC1(C(F)F)CC1 | 37.8 ± 0.6 | -54.3 ± 0.6 |

* * *

**C#CC1=CC1.CS**

| product | barrier (kcal/mol) | reaction energy (kcal/mol) |
|---|---|---|
| C=C=C1CC1SC | 30.8 ± 0.5 | -38.8 ± 0.5 |
| C=CC#CCSC | 48.4 ± 2.1 | -55.7 ± 0.5 |
| C=C(SC)C1=CC1 | 59.3 ± 0.5 | -40.0 ± 0.5 |

* * *

**CO.N#Cc1ccc(C2=CC2)cc1**

| product | barrier (kcal/mol) | reaction energy (kcal/mol) |
|---|---|---|
| CO[C@H]1C[C@@H]1c1ccc(C#N)cc1 | 38.9 ± 0.9 | -37.1 ± 0.9 |
| N#CC1=CC/C(=C2/CC2CO)C=C1 | 74.8 ± 0.9 | -8.8 ± 0.9 |

* * *

**CO.FC1=CC1**

| product | barrier (kcal/mol) | reaction energy (kcal/mol) |
|---|---|---|
| COC1(F)CC1 | 35.4 ± 0.4 | -52.9 ± 0.4 |
| C[C@]1(F)C[C@@H]1O | 62.7 ± 0.5 | -59.4 ± 0.4 |

* * *

**CN(C)C1=CC1.CO**

| product | barrier (kcal/mol) | reaction energy (kcal/mol) |
|---|---|---|
| COC1(N(C)C)CC1 | 27.7 ± 0.6 | -38.9 ± 0.6 |
| C=C(COC)N(C)C | 39.2 ± 0.6 | -45.8 ± 0.6 |
| CO[C@H]1C[C@@H]1N(C)C | 49.2 ± 0.6 | -36.4 ± 0.6 |

* * *

**CO.CP(C)C1=CC1**

| product | barrier (kcal/mol) | reaction energy (kcal/mol) |
|---|---|---|
| COC1(P(C)C)CC1 | 40.8 ± 0.6 | -36.7 ± 0.6 |
| C[C@H]1C[C@]1(O)P(C)C | 70.4 ± 0.6 | -49.8 ± 0.6 |